Computed barriers for different R in [R]CBr with formonitrile oxide (addition) (gas phase, no zero-point energy; relative to separate molecules; lowest routes found; from a machine-learned potential, ±0.5 kcal/mol)

R = carboxy: C#[N+][O-].O=C(O)CBr → O=C(O)C(Br)/C=N\O

| R | barrier (kcal/mol) | reaction energy (kcal/mol) |
|---|---|---|
| carboxy | 47.5 | -32.6 |
| cyano | 47.8 | -31.0 |
| bromo | 48.1 | -32.5 |
| 2-oxopropyl | 48.3 | -32.6 |
| H | 49.3 | -32.1 |
| trifluoromethyl | 49.6 | -31.1 |
| methylthio | 50.9 | -32.2 |